Isomers, calculated energies in kJ/mol (gas phase, no zero-point energy; best shapes found; ±2 kJ/mol)

| isomer | energy |
|---|---|
| CCC(=N)C(=O)CSNC | 0 |
| CCC(=N)CC(=S)ONC | 113 |
| CCC(=N)C1(ONC)CS1 | 167 |
| CCC(=N)/C(=C\S)ONC | 169 |

---

| isomer | energy |
|---|---|
| NC[C@@H]1OCC[C@H]1S | 0 |
| N/C=C\C(S)CCO | 25 |
| C=C[C@@H](S)[C@@H](O)CN | 43 |
| NC/C=C(\S)CCO | 45 |
| CCOC(C=S)CN | 75 |
| NCCOCCC=S | 85 |
| [NH3+]C[C-]1OCCC1S | 291 |

---

| isomer | energy |
|---|---|
| S[C@H]1S[Si@@H]2C=CC[C@H]2P1CBr | 0 |
| S=CP(CBr)[C@@H]1CC=C[Si@H]1S | 5 |
| S[Si]1=C[C@@H]2C[C@H]1P(CBr)CS2 | 40 |
| S=CP(CBr)[C@@H]1CC[C@H]2S[Si@@H]12 | 51 |
| S=CP(CBr)CC/C=C\[SiH]=S | 85 |

---

| isomer | energy |
|---|---|
| C=N/C(C)=C\CO | 0 |
| C=N/C(C)=C/CO | 9 |
| C/N=C1\CC1CO | 84 |